Computed reactions, easiest found (gas phase, no zero-point energy; reactants and products apart; closed-shell steps only)

Reactions of C#CC(C)OP.N#CCN=C=O
- C=C=N/C(=C\N=C=O)C(C)OP: barrier 64.6 ± 0.8 kcal/mol, ΔE -18.5 ± 0.9 kcal/mol
- C=C=N/C=C(\N=C=O)C(C)OP: barrier 66.1 ± 0.8 kcal/mol, ΔE -21.5 ± 0.8 kcal/mol
- C#CC(C)OPCN=C=O.C#N: barrier 68.3 ± 2.2 kcal/mol, ΔE -3.7 ± 0.8 kcal/mol